Easiest reactions found, calculated (gas phase, electronic energies; products apart; closed-shell steps only)

Reactions of CCC(C)SC1CC1

| product | barrier (kcal/mol) | reaction energy (kcal/mol) |
|---|---|---|
| C/C=C/C.CCC=S | 68.7 ± 0.6 | 13.7 ± 0.6 |
| C=CCC.SC1CC1 | 72.6 ± 0.6 | 25.2 ± 0.6 |
| C=C(C)SC(C)CC | 73.9 ± 2.1 | -9.4 ± 0.6 |